Isomers by computed energy, kcal/mol (electronic energies, gas phase; best shapes found; ±0.6 kcal/mol)

C=CC1=C(C)C(C)C(=S)C1=O  0.0
C=C1/C(=C\C)C(=O)C(=S)C1C  6.6
C=C[C@@]12C[C@@H](C(=S)C1=O)[C@H]2C  21.4
C[C@@H]1C(=S)C(=O)C2=CC[C@@]21C  29.7

---

O=C(F)C1CCCCO1  0.0
C=C(OCCC)C(=O)F  15.3
C=CCCC(=O)C(O)F  17.9
O/C(F)=C1\CCCCO1  24.6
OCCCC=C=C(O)F  52.9
OC(F)C1=[O+][CH-]CCC1  62.0